Loss of methanol, calculated reaction energy and barrier (gas phase, electronic energies; products apart; closed-shell steps only; machine-learned potential)

(reaction energy, barrier; kJ/mol)
COC(O)(Cc1ccncc1)OC>>CO.COC(=O)Cc1ccncc1  1 ± 4  164 ± 4
COC(O)(CCCO)OC>>CO.COC(=O)CCCO  -11 ± 2  165 ± 2
CCCC(O)(OC)C(N)=O>>CCCC(=O)C(N)=O.CO  45 ± 3  175 ± 3
COC(O)(C[SiH3])c1ccc(C#N)cc1>>CO.N#Cc1ccc(C(=O)C[SiH3])cc1  40 ± 4  185 ± 4
COC(O)(C#N)COC(F)(F)F>>CO.N#CC(=O)COC(F)(F)F  73 ± 4  187 ± 4
C=CCC(O)(OC)c1ccccc1>>C=CCC(=O)c1ccccc1.CO  49 ± 2  189 ± 2
COC(O)(CCl)c1ccc(Cl)cc1>>CO.O=C(CCl)c1ccc(Cl)cc1  47 ± 4  192 ± 4
C=C(C)C(O)(CC1CC1)OC>>C=C(C)C(=O)CC1CC1.CO  42 ± 2  193 ± 2
C=C(C)C(O)(CC(F)F)OC>>C=C(C)/C(O)=C/C(F)F.CO  71 ± 3  279 ± 3
COC(O)(CC1CCC1)OC(F)(F)F>>CO.O/C(=C\C1CCC1)OC(F)(F)F  116 ± 4  328 ± 4